Computed reactions, easiest found (gas phase, electronic energies; products apart; closed-shell steps only; machine-learned potential, ±0.6 kcal/mol)

# CCOCC(=[NH2+])[BH2-]Cl

| product | barrier (kcal/mol) | reaction energy (kcal/mol) |
|---|---|---|
| CCOC.[NH+]#C[BH2-]Cl | 99.9 | 32.1 |